Calculated relative energies of isomers, kJ/mol (gas phase, electronic energies; best shapes found; ±1.8 kJ/mol)

isomer,energy
CC(=S)/C=C/O,0
CC1CC(=S)O1,3
CC(O)C=C=S,47
CC1C=C(S)O1,95
CC(O)C#CS,108

isomer,energy
CCC(=O)/C(C)=N\O,0
CCC1(O)ON=C1C,52
CCC(=O)C(C)N=O,65
CC/C(O)=C(/C)N=O,66